Calculated relative energies of isomers, kcal/mol (gas phase, electronic energies; best shapes found; from a machine-learned potential)

isomer,energy
C/C=C/C=C/F,0.0
C[C@@H]1C=C[C@H]1F,10.1 ± 0.4
C[C@H]1[C@@H]2[C@H](F)[C@@H]12,28.4 ± 0.4

isomer,energy
O=CCSCC(=O)O,0.0
COC(=O)SCC=O,7.0 ± 0.6
O=CCSC(=O)CO,12.9 ± 0.6
O=C(O)SCC1CO1,19.0 ± 0.6
O[C@@H]1CS[C@@]2(CO2)O1,33.1 ± 0.6
O=CCSC1(O)CO1,41.2 ± 0.6
O/C=C/SC1(O)CO1,48.1 ± 0.6

isomer,energy
C=N/C(CC)=N\O,0.0
C=[N+]=C(CC)N[O-],9.1 ± 2.1
CC/C(N=O)=N/C,16.3 ± 2.1
C/C=C(/N=O)NC,16.5 ± 2.1

isomer,energy
CSN1CNN=C1C,0.0
C=NN/C(C)=N/SC,8.1 ± 0.6
C=C1NNCN1SC,12.7 ± 0.6
C=NNC(=C)NSC,18.7 ± 0.6

isomer,energy
CN/C=N\CSC,0.0
C/N=C/N(C)CS,1.0 ± 0.5
CN/C=[N+](/C)C[S-],12.3 ± 0.5
CN/C=[N+](\C)C[S-],23.5 ± 0.5
C/N=C/[NH+](C)C[S-],32.0 ± 0.5

isomer,energy
CNN1C(=N)C(C)(F)N=C1C,0.0
CNN1N=CC(C)(F)N=C1C,21.2 ± 0.8
CN1N2C(=N)[C@@](C)(F)N[C@@]12C,24.1 ± 0.8
C[NH2+]/N=C(\C)[N-]C(C)(F)C#N,41.1 ± 0.8